[1,3] hydrogen shift: 10 computed examples (electronic energies, gas phase; closed-shell steps only)

(barrier, reaction energy; kcal/mol)
NNC(N)S>>N[NH2+]C(N)[S-]  30.5 ± 0.3  14.1 ± 0.4
COC(=O)C=C=CCC(C)=O>>COC(=O)/C=C\C=C\C(C)=O  70.7 ± 0.4  -16.9 ± 0.4
CC=C=CCl>>C=C/C=C/Cl  70.5 ± 0.4  -15.2 ± 0.3
CC(F)=C=C(O)S>>C/C(F)=C\C(O)=S  33.5 ± 0.5  -33.0 ± 0.5
CC/C(OC)=C(\O)NO>>CCC(OC)C(=O)NO  49.8 ± 0.6  -23.9 ± 0.6
C=C=CCc1cccs1>>C=C/C=C/c1cccs1  63.8 ± 0.6  -19.3 ± 0.7
CC=C=CN>>C/C=C\C=N  53.1 ± 0.3  -17.6 ± 0.3
CC=C=Cc1ccco1>>C=C/C=C\c1ccco1  69.8 ± 0.4  -12.8 ± 0.4
NC(=O)CC=C=C[SiH3]>>N/C(O)=C\C=C=C[SiH3]  64.2 ± 0.6  20.0 ± 0.6
CO/N=C(\C(C)=O)C(C)N>>C=C(O)/C(=N\OC)C(C)N  68.8 ± 0.7  9.7 ± 0.7